Isomers by computed energy, kcal/mol (gas phase, no zero-point energy; best shapes found)

CC(=N)C1CCC(C=O)=[N+]1[S-] < CC(=N)C1CCC(=C=O)N1S < C=C([NH-])C1CCC(C=O)=[N+]1S < CC(=N)C(CCC#CO)N=S
0, 16 ± 1, 48 ± 2, 63 ± 2

CSC(=N)[C@H](C(C)=O)[C@@H](N)Cl < CSC(=N)/C(=C\N)C(C)(O)Cl < CS/C(N)=C(/C=N)C(C)(O)Cl
0, 5 ± 1, 11 ± 1

C[C@](N)(O)[C@@H](N)C=O < CC(N)(O)/C=N/CO < C[C@](N)(O)[C@H]1N[C@@H]1O
0, 9 ± 1, 19 ± 1

C/C=C(\O)C(=O)O < CC(O)C(O)=C=O < CC1OC(O)=C1O
0, 41 ± 1, 52 ± 1